Calculated barriers (gas phase, no zero-point energy; closed-shell steps only)

product, barrier (kcal/mol)

From C/C=N\OCC(=O)CN(C)C
C=C(CN(C)C)OC(C)N=O	57.6 ± 0.8  ([3,3] sigmatropic shift)
C#N.COCC(=O)CN(C)C	94.2 ± 2.1  (loss of hydrogen cyanide)

From O=C1C=NCCN1
OC1=NCCN=C1	47.2 ± 0.5  ([1,3] hydrogen shift)
[O-]C1=CN=CC[NH2+]1	65.1 ± 0.5  (hydrogen shift)
[O-]C1=CNCC=[NH+]1	68.6 ± 0.5  (hydrogen shift)
OC1=C=NCCN1	71.1 ± 0.5  ([1,3] hydrogen shift)
N=CC/N=C\C=O	87.8 ± 0.5
C=C/N=C\C(=N)O	89.3 ± 0.5
OC1=CN=CCN1	91.8 ± 0.5  ([1,5] hydrogen shift)
C=NCC(=O)N=C	94.2 ± 0.6
C=NC(=O)/C=N\C	112.9 ± 0.5